Calculated reactions, lowest barriers found (gas phase, electronic energies; relative to separate molecules; products apart, ions in contact)

Reactions of COC[C@@H](N=C=C=O)[C@@H](C)N
* CC=N.COC/C=N/C=C=O, Ea = 32.9 ± 0.8 kcal/mol; ΔE -2.9 ± 0.8 kcal/mol
* C=CN.COC/C=N\C=C=O, Ea = 41.5 ± 0.8 kcal/mol; ΔE 1.6 ± 0.8 kcal/mol
* COC[C@H]1N=CC(=O)N[C@@H]1C, Ea = 51.1 ± 0.9 kcal/mol; ΔE -60.9 ± 0.8 kcal/mol

* * *

Reactions of OC(O)Br
* Br.O=CO, Ea = 17.7 ± 0.3 kcal/mol; ΔE -3.0 ± 0.3 kcal/mol  (loss of hydrogen bromide)
* O.O=CBr, Ea = 44.8 ± 0.3 kcal/mol; ΔE 6.7 ± 0.3 kcal/mol  (loss of water)
* O=C(O)Br.[H][H], Ea = 86.0 ± 0.3 kcal/mol; ΔE 12.7 ± 0.3 kcal/mol  (loss of hydrogen)

* * *

Reactions of C/N=C/OP.Cc1ososc1C
* C/N=C/OP[C@@]1(C)SOSO[C@@H]1C, Ea = 42.3 ± 0.9 kcal/mol; ΔE -24.7 ± 0.9 kcal/mol  (addition)

* * *

Reactions of C=C([O-])COc1ccccc1
* C=C(C[O-])Oc1ccccc1, Ea = 29.6 ± 0.5 kcal/mol; ΔE 23.0 ± 0.5 kcal/mol  ([1,4] shift of a group)
* C=C(O)[CH-]Oc1ccccc1, Ea = 47.3 ± 0.5 kcal/mol; ΔE 30.2 ± 0.4 kcal/mol  ([1,3] hydrogen shift)
* [CH-]=C(O)COc1ccccc1, Ea = 62.2 ± 0.4 kcal/mol; ΔE 41.6 ± 0.4 kcal/mol  ([1,3] hydrogen shift)
* C#C[O-].C=O.c1ccccc1, Ea = 88.1 ± 0.5 kcal/mol; ΔE 26.6 ± 0.5 kcal/mol

* * *

Reactions of N=C(CCC(O)=S)N=O
* N=C(CCC(=O)S)N=O, Ea = 31.1 ± 2.1 kcal/mol; ΔE -3.1 ± 2.1 kcal/mol  ([1,3] hydrogen shift)
* N=C1CC=C(O)SN1O, Ea = 32.0 ± 2.1 kcal/mol; ΔE 0.3 ± 2.1 kcal/mol
* N=C(C/C=C(\O)[S-])[NH+]=O, Ea = 40.7 ± 2.1 kcal/mol; ΔE 18.4 ± 2.1 kcal/mol  ([1,4] hydrogen shift)
* OC12CCC(=NOS1)N2, Ea = 55.9 ± 2.1 kcal/mol; ΔE 14.5 ± 2.1 kcal/mol

* * *

Reactions of O=C=CC1BCOC1
* O=C=CC1[BH2-]C[O+]=C1, Ea = 36.7 ± 0.6 kcal/mol; ΔE 22.2 ± 0.6 kcal/mol  (hydrogen shift)
* C=C1BCOC1.[C-]#[O+], Ea = 60.0 ± 0.6 kcal/mol; ΔE -1.8 ± 0.6 kcal/mol  (loss of carbon monoxide)
* OC#CC1BCOC1, Ea = 88.4 ± 0.6 kcal/mol; ΔE 27.1 ± 0.6 kcal/mol